Addition: 6 computed examples (electronic energies, gas phase; relative to separate molecules; closed-shell steps only; ±0.8 kcal/mol)

barrier, reaction energy in kcal/mol
- CC(=O)OCCC#N.O=CO → CC(O)(OC=O)OCCC#N: 34.6, 3.0
- C=C(Br)C(N)=O.NC1=CCP1N → C[C@@](Br)(C(N)=O)[C@H]1CP(N)C1=N: 41.8, -28.3
- C=P.CC(=O)OCCCO → C=C(OCP)OCCCO: 45.7, 15.9
- COC(=O)CCC#N.O=CO → CO/C(=C\CC#N)OC(O)O: 46.5, 30.4
- COC(=O)CC1CC1.c1cc[nH]c1 → COC(=O)CC1(C2C=CCN2)CC1: 69.6, 2.1
- CC(=O)CCOC(C)=O.CS → CSOC(C)CCOC(C)=O: 89.5, 6.6